Calculated reactions (gas phase, no zero-point energy; relative to separate molecules)

Start: C=C(C)COC
* C=C(C)C.C=O, activation energy 209 ± 1 kJ/mol  (loss of formaldehyde)
* COC=C(C)C, activation energy 314 ± 1 kJ/mol  ([1,3] hydrogen shift)
* C.C=C(C)C=O, activation energy 370 ± 8 kJ/mol  (loss of methane)
* CC1=CC1.CO, activation energy 399 ± 1 kJ/mol  (loss of methanol)
* CC1(C)COC1, activation energy 404 ± 1 kJ/mol
* CCC1(C)CO1, activation energy 405 ± 8 kJ/mol

* * *

Start: CB1CCCC1.N=C(Cl)OCBr
* CC(Cl)(NB1CCCC1)OCBr, activation energy 150 ± 4 kJ/mol
* CB(Cl)CCCCC(=N)OCBr, activation energy 277 ± 4 kJ/mol